Computed reactions, easiest found (electronic energies, gas phase; products apart; machine-learned potential, ±1.8 kJ/mol)

ONC/N=C\F
- C1=NCNO1.F: ΔE = -12 kJ/mol   barrier 167 kJ/mol  (loss of hydrogen fluoride)
- F.[C-]#[N+]CNO: ΔE = 73 kJ/mol   barrier 220 kJ/mol  (loss of hydrogen fluoride)
- C=NC(F)NO: ΔE = 3 kJ/mol   barrier 243 kJ/mol  ([1,3] shift of a group)
- N=C/N=C\F.O: ΔE = -115 kJ/mol   barrier 248 kJ/mol  (loss of water)
- FC1NCNO1: ΔE = -46 kJ/mol   barrier 267 kJ/mol